Easiest reactions found, calculated (electronic energies, gas phase; products apart; closed-shell steps only; from a machine-learned potential)

Start: N[C@@H]1NN=C(S)[C@H]1F

| product | barrier (kJ/mol) | reaction energy (kJ/mol) | kind |
|---|---|---|---|
| N[C@@H]1NNC(=S)[C@H]1F | 158 ± 2 | -7 ± 2 | [1,3] hydrogen shift |
| F.NC1C=C(S)N=N1 | 296 ± 2 | 53 ± 2 | loss of hydrogen fluoride |
| F[C@H]1[C@H]2NN[C@]1(S)N2 | 344 ± 3 | 115 ± 2 |  |

Start: C[Si](C)(C)C(O)CB(O)O

| product | barrier (kJ/mol) | reaction energy (kJ/mol) | kind |
|---|---|---|---|
| C=C[Si](C)(C)C.OB(O)O | 139 ± 3 | -15 ± 3 |  |
| C=C(O)[Si](C)(C)C.OBO | 263 ± 3 | 120 ± 3 |  |
| C[Si](C)(C)/C=C\B(O)O.O | 287 ± 3 | 50 ± 3 | loss of water |
| CC(O)[Si](C)(C)C.O=BO | 292 ± 3 | 118 ± 3 |  |
| C[Si](C)(C)CC1OB1O.O | 308 ± 3 | 176 ± 3 | loss of water |
| C.C[Si]1(C)OC1CB(O)O | 311 ± 3 | 44 ± 3 | loss of methane |
| C[Si](C)(C)C(=O)CB(O)O.[H][H] | 364 ± 3 | 114 ± 3 | loss of hydrogen |
| CB(O)O.C[Si](C)(C)C=O | 376 ± 3 | 88 ± 3 |  |

Start: C[Si](C)(C)C(O)CCF

| product | barrier (kJ/mol) | reaction energy (kJ/mol) | kind |
|---|---|---|---|
| C=CC(O)[Si](C)(C)C.F | 268 ± 3 | 50 ± 3 | loss of hydrogen fluoride |
| C[Si](C)(C)/C=C\CF.O | 284 ± 3 | 47 ± 3 | loss of water |
| C[Si](C)(C)/C=C/CF.O | 285 ± 3 | 44 ± 3 | loss of water |
| C[Si](C)(C)C1CCO1.F | 314 ± 3 | 99 ± 3 | loss of hydrogen fluoride |
| CCF.C[Si](C)(C)C=O | 388 ± 3 | 75 ± 3 |  |
| C[Si](C)(C)C(=O)CCF.[H][H] | 395 ± 3 | 103 ± 3 | loss of hydrogen |

Start: CCCC(O)[Si](C)(C)C

| product | barrier (kJ/mol) | reaction energy (kJ/mol) | kind |
|---|---|---|---|
| CC/C=C\[Si](C)(C)C.O | 284 ± 3 | 32 ± 3 | loss of water |
| CCC.C[Si](C)(C)C=O | 375 ± 3 | 70 ± 3 |  |
| C=[Si](C)C.CCCCO | 401 ± 3 | 205 ± 3 |  |

Start: CSCC(O)[Si](C)(C)C

| product | barrier (kJ/mol) | reaction energy (kJ/mol) | kind |
|---|---|---|---|
| CS/C=C/[Si](C)(C)C.O | 272 ± 3 | 28 ± 3 | loss of water |
| CSCC(C)[Si](C)(C)O | 283 ± 3 | -152 ± 3 |  |
| C=C(O)[Si](C)(C)C.CS | 304 ± 3 | 70 ± 3 | loss of methanethiol |
| C=[Si](C)C.CSCCO | 397 ± 3 | 207 ± 3 |  |
| CSC.C[Si](C)(C)C=O | 428 ± 3 | 83 ± 3 |  |

Start: C[Si](C)(C)C(O)CCO

| product | barrier (kJ/mol) | reaction energy (kJ/mol) | kind |
|---|---|---|---|
| C=C.C[Si](C)(C)C=O.O | 276 ± 3 | 140 ± 3 |  |
| C[Si](C)(C)/C=C/CO.O | 279 ± 3 | 39 ± 3 | loss of water |
| C.C[Si]1(C)OC1CCO | 286 ± 3 | 47 ± 3 | loss of methane |
| C=CC(O)[Si](C)(C)C.O | 303 ± 3 | 49 ± 3 | loss of water |
| C=C(O)[Si](C)(C)C.CO | 364 ± 3 | 83 ± 3 | loss of methanol |
| C=O.CC(O)[Si](C)(C)C | 376 ± 9 | 85 ± 3 | loss of formaldehyde |
| CCO.C[Si](C)(C)C=O | 389 ± 3 | 81 ± 3 | loss of ethanol |
| C=[Si](C)C.OCCCO | 398 ± 3 | 208 ± 3 |  |